Loss of acetic acid, calculated (gas phase, no zero-point energy; products apart; closed-shell steps only; ±0.7 kcal/mol)

barrier, reaction energy in kcal/mol
- CC(=O)O[C@@H](C)[C@@H](C)C#CN → CC(=O)O.C[C@@H]1C(=C=N)[C@@H]1C: 70, 21
- CC(=O)OC(O)P(C)F → CC(=O)O.CP(F)C=O: 21, 13
- CC#CN(OC)OC(C)O → CC(=O)O.CC=C=NOC: 24, -54
- CC(=O)O[C@@H](C)[C@@H](C)C#CN → C=CC(C)C#CN.CC(=O)O: 52, 19